Computed reactions and their energies (gas phase, no zero-point energy; reactants and products apart; from a machine-learned potential, ±0.8 kcal/mol)

reaction, reaction energy (kcal/mol)
C/N=N/C(C)Br.N/N=C(\N)C=O >> C/C(Br)=N/N(C)C([O-])C(=[NH2+])NN  +8.7
C/N=N/C(C)Br.N/N=C(\N)C=O >> CNN([C@@H](C)Br)[C@](N)(C=O)N=N  +7.6
CCC1=NC1Br.CCN1C=CO1 >> CCN1OC[C@@H]1[C@@]1(CC)N=C1Br  -23.6
C=C(C)[C@@H](Cl)[C@@H]1N/C(=C/C)O1 >> C=C(C)C(Cl)/C=[NH+]\C([O-])=C\C  +6.7
C=C(C)[C@@H](Cl)[C@@H]1N/C(=C/C)O1 >> C=C(C)C(Cl)C=O.CC=C=N  +14.3